Isomers, calculated energies in kcal/mol (gas phase, electronic energies; best shapes found; ±0.7 kcal/mol)

| isomer | energy |
|---|---|
| O=C(O)N(B(O)O)c1cccs1 | 0 |
| O=C(O)C1C=C[S+]=C1N=[B-](O)O | 25 |
| O=C1O[C@@H]2C=CS[C@H]2N1B(O)O | 27 |

| isomer | energy |
|---|---|
| CN(C(=O)O)[Si](C)(C)Br | 0 |
| C[Si](C)(C)N(Br)C(=O)O | 48 |
| C[Si](C)(C)O/C(O)=N/Br | 48 |